Calculated reactions, lowest barriers found (electronic energies, gas phase; machine-learned potential, ±0.6 kcal/mol)

BrC1C=CC=CC=C1
* Br[C@H]1[C@H]2C=CC=C[C@@H]12, barrier 14.1 kcal/mol, energy change 8.7 kcal/mol
* Br[C@@H]1[C@@H]2C=C[C@H]3[C@@H]2[C@@H]13, barrier 72.8 kcal/mol, energy change 24.3 kcal/mol